Isomers, calculated energies in kcal/mol (gas phase, electronic energies; best shapes found; ±0.4 kcal/mol)

isomer,energy
C=C=C/C=C\CC(=O)O,0.0
C=C=CC(C=O)C(C)=O,13.4
C=C=CC(C=O)C(=C)O,24.0
C=C=C[C@@H]1C(=O)C[C@H]1O,24.3
C=C=CCC(O)C=C=O,25.9
CC1=CC1C(=O)CC=O,26.4
C=C1C[C@]12C(=O)C[C@H]2O,28.9

isomer,energy
COC(C)(SC)C(=O)SC,0.0
COC(C)(CC(=O)S)SC,0.4
COC(C)(SC)C(=O)CS,6.2

isomer,energy
CCC1CNC/C1=N\C,0.0
CCC1=C(NC)CNC1,4.6
C=NC/C(=C/CC)NC,18.5
CC[C@@H]1CN2C[C@]12NC,31.9
CCC1=C([N-]C)C[NH2+]C1,49.8

isomer,energy
C=CC1(C)OCCC=C1C,0.0
C/C=C(\C)[C@]1(C)C[C@@H]1C=O,5.3
C=C[C@@]1(C)OC[C@H]2C[C@]21C,7.3